Calculated barriers (gas phase, electronic energies; closed-shell steps only)

**CCS[C@@]1(CC)[C@H](CC)N1C**

| product | barrier (kJ/mol) | kind |
|---|---|---|
| CCSC(/C=N/C)(CC)CC | 283 ± 9 |  |
| CCSC(CC)/C(CC)=N\C | 313 ± 3 |  |
| C=C.CC[C@@H]1N(C)[C@]1(S)CC | 351 ± 3 | loss of ethylene |
| C/C=C/C(CC)(NC)SCC | 354 ± 3 |  |